Isomers, calculated energies in kcal/mol (electronic energies, gas phase; best shapes found; machine-learned potential, ±0.6 kcal/mol)

isomer,energy
CC1N[SiH2]C1(C)C,0.0
CC(C)=C(C)N[SiH3],1.0
CC(=N)C(C)(C)[SiH3],11.3
C=C(N)C(C)(C)[SiH3],15.9
CC(=[NH2+])C(C)(C)[SiH2-],39.7

isomer,energy
CC(=N)/C(N)=C/F,0.0
CC1=C(N)C(F)N1,16.9
CC(=C=N)NCF,18.0
CC1=[NH+][C-](F)C1N,53.4

isomer,energy
NC1(Cl)CC(Cl)=NS1,0.0
C=C(Cl)NSC(=N)Cl,17.6
Cl[C@@]12C[C@@](Cl)(N1)SN2,28.6
C=C(Cl)N/C(Cl)=[NH+]\[S-],32.0

isomer,energy
C[Si](C)(C)OC1C=CC=C1,0.0
C=C1CC=C1O[Si](C)(C)C,15.7
C#CC/C=C/O[Si](C)(C)C,27.1
C[Si](C)(C)O/C=C/C1C=C1,46.6
C[Si](C)(C)O[C@H]1[C@]23C[C@]12C3,47.9